Reactions found by calculation (gas phase, electronic energies; relative to the pair in contact; products in contact; closed-shell steps only; from a machine-learned potential)

NC(=O)[CH2:1][O:2]c1ccccc1.[Cl-:3] → NC(=O)[CH2:1][Cl:3].c1ccc([O-:2])cc1 (substitution at carbon): broken C1-O2; formed C1-Cl3; Ea = 177 ± 4 kJ/mol; ΔE 75 ± 4 kJ/mol

NC(=O)C[O:1][c:2]1ccccc1.[Cl-:3] → NC(=O)C[O-:1].c1cc[c:2]([Cl:3])cc1 (substitution at carbon): broken O1-C2; formed C2-Cl3; Ea = 322 ± 4 kJ/mol; ΔE 237 ± 4 kJ/mol


CC(NC(F)(F)F)=[O:1].C[C+:2](C)C → C/C(=[NH+]/C(F)(F)F)[O:1][C:2](C)(C)C (addition): formed O1-C2; Ea = 1 ± 4 kJ/mol; ΔE -51 ± 4 kJ/mol

CC(=O)N[C:1](F)(F)[F:2].C[C+:3](C)C → CC(=O)[NH+]=[C:1](F)F.C[C:3](C)(C)[F:2] (halogen transfer): broken C1-F2; formed F2-C3; Ea = 83 ± 4 kJ/mol; ΔE 56 ± 4 kJ/mol


C[S-:2].O=C(CCO)[NH2:1] → C[SH:2].[O-]C(CCO)=[NH:1] (hydrogen transfer between molecules): broken N1-H3; formed H3-S2; Ea = 31 ± 2 kJ/mol; ΔE 24 ± 2 kJ/mol

C[S-:3].NC(=O)C[CH2:1][OH:2] → C[S:3][CH2:1]CC(N)=O.[OH-:2] (substitution at carbon): broken C1-O2; formed C1-S3; Ea = 177 ± 2 kJ/mol; ΔE 107 ± 2 kJ/mol


CC(=O)N[SiH3:1].O=[N+:2]=O → CC(=O)[NH+]=[SiH2:1].O=[NH+:2][O-] (hydrogen transfer between molecules): broken Si1-H3; formed H3-N2; Ea = 60 ± 2 kJ/mol; ΔE -32 ± 2 kJ/mol

CC(=O)N[SiH3:1].O=[N+:2]=[O:3] → CC(=O)N[SiH2:1][OH:3].[O+]#[N:2] (exchange): broken Si1-H4, N2-O3; formed Si1-O3, H4-O3; Ea = 103 ± 2 kJ/mol; ΔE -369 ± 2 kJ/mol


NC[CH2:1]C(=O)[NH2:2].[Br-:3] → NC[CH2:1]C([O-])=[NH:2].[BrH:3] (exchange): broken C1-H4, N2-H5; formed C1-H5, H4-Br3; Ea = 345 ± 2 kJ/mol; ΔE 227 ± 2 kJ/mol

O=C(C[CH2:2][NH2:3])[NH2:1].[Br-:4] → [NH3:3].[O-]C(C[CH2:2][Br:4])=[NH:1] (exchange): broken N1-H5, C2-N3; formed C2-Br4, N3-H5; Ea = 400 ± 9 kJ/mol; ΔE 172 ± 2 kJ/mol

N[C:2]([CH2:1][CH2:4][NH2:5])=[O:3].[Br-] → N[C:2][OH:3].[Br-].[CH3:1][CH:4]=[NH:5] (fragmentation): broken C1-C2, C4-H6, N5-H7; formed C1-H6, O3-H7; Ea = 455 ± 2 kJ/mol; ΔE 223 ± 2 kJ/mol


COC(=O)/C=C\C#[C-:1].[OH2:2] → CO/C([O-])=C\C=C=[CH:1][OH:2] (addition): broken H3-O2; formed C1-H3, C1-O2; Ea = 120 ± 2 kJ/mol; ΔE -41 ± 2 kJ/mol


C[S-:2].N#Cc1ccc(CC(=O)[NH2:1])cc1 → C[SH:2].N#Cc1ccc(CC([O-])=[NH:1])cc1 (hydrogen transfer between molecules): broken N1-H3; formed H3-S2; Ea = 32 ± 4 kJ/mol; ΔE 14 ± 4 kJ/mol


NC([CH2:1][C:3](=O)[OH:4])=[O:2].O=[N+:5]=O → N/C(=[CH:1]\[C:3]#[O+])[O:2][N+:5](=O)[O-].[OH2:4] (exchange): broken C1-H6, C3-O4; formed O2-N5, O4-H6; Ea = 300 ± 3 kJ/mol; ΔE 121 ± 3 kJ/mol

O=[N+:4]=O.OC(CC([NH2:2])=[O:3])=[O:1] → O=[N+:4]([O-])[O:3]C(CC(=[OH+])[OH:1])=[NH:2] (addition): broken N2-H5; formed O1-H5, O3-N4; Ea = 304 ± 3 kJ/mol; ΔE 145 ± 3 kJ/mol


C[C:1](NS)=[O:2].O=P(O)([O-:3])[OH:4] → C[C:1](NS)([OH:2])[O:3]P([O-])(O)=[O:4] (addition): broken O4-H5; formed C1-O3, O2-H5; Ea = 81 ± 3 kJ/mol; ΔE 48 ± 3 kJ/mol


O=C([CH3:1])[NH2:2].[Br-:3] → [BrH:3].[O-]C([CH3:1])=[NH:2] (exchange): broken C1-H4, N2-H5; formed C1-H5, H4-Br3; Ea = 355 ± 2 kJ/mol; ΔE 241 ± 2 kJ/mol

O=C([CH3:1])[NH2:2].[Br-:3] → [H:4][H:5].[O-]C(=[CH2:1])[NH:2][Br:3] (exchange): broken C1-H4, N2-H5; formed N2-Br3, H4-H5; Ea = 507 ± 9 kJ/mol; ΔE 443 ± 2 kJ/mol


NC(=O)[CH2:1][c:2]1ccccc1.[Br-:3] → NC([O-])=[CH2:1].c1cc[c:2]([Br:3])cc1 (substitution at carbon): broken C1-C2; formed C2-Br3; Ea = 369 ± 4 kJ/mol; ΔE 306 ± 4 kJ/mol

N[C:2](=O)[CH2:1][c:3]1ccccc1.[Br-:4] → N[C:2]([O-])([CH2:1][Br:4])[c:3]1ccccc1 (two become one): broken C1-C3; formed C1-Br4, C2-C3; Ea = 475 ± 3 kJ/mol; ΔE 274 ± 3 kJ/mol


NC(=O)C[CH:1]1C[O:2]1.[Cl-:3] → NC(=O)C[CH:1](C[O-:2])[Cl:3] (two become one): broken C1-O2; formed C1-Cl3; Ea = 120 ± 2 kJ/mol; ΔE 52 ± 2 kJ/mol

O=C(C[CH:2]1C[O:3]1)[NH2:1].[Cl-:4] → [O-]C(C[CH:2](C[OH:3])[Cl:4])=[NH:1] (two become one): broken N1-H5, C2-O3; formed C2-Cl4, O3-H5; Ea = 242 ± 2 kJ/mol; ΔE 42 ± 2 kJ/mol

NC(=O)C[CH:1]1[CH2:2][O:3]1.[Cl-:4] → NC(=O)C[CH:1]=[CH2:2].[O-:3][Cl:4] (exchange): broken C1-O3, C2-O3; formed O3-Cl4; Ea = 338 ± 2 kJ/mol; ΔE 205 ± 2 kJ/mol